Calculated barriers for different R in [R]CC(=O)OC with hydrogen chloride (addition) (gas phase, electronic energies; relative to separate molecules; lowest routes found; ±0.6 kcal/mol)

R = carbamoyl: COC(=O)CC(N)=O.Cl → COC(O)(Cl)CC(N)=O

barrier, reaction energy (kcal/mol)
R = carboxymethyl, 23.5, 3.4
R = fluoromethyl, 22.5, 5.2
R = formyl, 21.3, 2.1
R = carbamoyl, 24.5, 1.7
R = 4-pyridyl, 21.0, 3.6
R = trifluoromethyl, 23.4, 6.8
R = ethyl, 19.6, 5.7
R = H, 21.1, 5.8
R = methoxycarbonyl, 23.1, 0.2
R = chloro, 20.8, 2.3